[1,3] hydrogen shift, calculated barrier and reaction energy (electronic energies, gas phase; closed-shell steps only)

barrier, reaction energy in kJ/mol
- Nc1ncsc(=O)n1 → N=c1ncsc(=O)[nH]1: 186 ± 2, 18 ± 2
- CC/N=C/[C@@H](C)[C@H](S)NN → CC/N=C/[C@@H](C)[C@H]([S-])[NH2+]N: 129 ± 3, 40 ± 3
- CCOC(C=O)N(C)N → CCO/C(=C/O)N(C)N: 331 ± 3, 28 ± 3
- NNC1=CCC(Cl)C1=C=S → N[N-]C1=CC[C@@H](Cl)[C@@H]1C#[S+]: 326 ± 3, 154 ± 9
- CC1OCNSC1=N → CC1=C(N)SNCO1: 299 ± 2, 11 ± 2
- C=COC(/C=C/[SiH3])C(=O)O → C=COC(/C=C/[SiH3])=C(O)O: 317 ± 3, 69 ± 3